Computed reactions, easiest found (gas phase, no zero-point energy; reactants and products apart; closed-shell steps only; machine-learned potential)

Reactions of C=CN(C)C.OCc1ccc(F)cc1
* CN(C)[C@H]1C[C@H]2C=C(F)[C@@H]1C=C2CO, reaction energy +27 ± 4 kJ/mol   Ea = 146 ± 4 kJ/mol  ([4+2] cycloaddition)
Reactions of C/C=N\C1CCCSS1
* C=C/N=C\CCCSS, reaction energy +86 ± 3 kJ/mol   Ea = 258 ± 9 kJ/mol
Reactions of C=C1C[C@H](C)[C@@]1(C)CS
* C[C@H]1C[C@]2(C)SC[C@]12C, reaction energy -27 ± 3 kJ/mol   Ea = 220 ± 9 kJ/mol
* C=C1C[C@H](C)[C@@H]1C.C=S, reaction energy +127 ± 3 kJ/mol   Ea = 333 ± 3 kJ/mol
* C#CC(C)(CS)C(C)C, reaction energy +46 ± 3 kJ/mol   Ea = 437 ± 3 kJ/mol
* C#CC[C@H](C)[C@@H](C)CS, reaction energy +48 ± 3 kJ/mol   Ea = 454 ± 3 kJ/mol
Reactions of CN[C@H](N)[C@](O)(C=O)CS
* CNC=N.O/C=C(\O)CS, reaction energy +57 ± 3 kJ/mol   Ea = 105 ± 3 kJ/mol
* C/N=C/C(O)(C=O)CS.N, reaction energy +35 ± 3 kJ/mol   Ea = 226 ± 3 kJ/mol  (loss of ammonia)